Calculated start, saddle point and product (gas phase, no zero-point energy; from a machine-learned potential, ±2 kJ/mol)

C#CN(C=O)SC → C=C=NC=O.C=S

Start (Å)
C 1.109 -2.269 0.715
C 0.348 -1.342 0.628
N -0.500 -0.292 0.509
C -0.746 0.540 1.605
O -0.266 0.375 2.691
S -1.209 0.056 -0.999
C 0.124 0.971 -1.784
H 1.763 -3.100 0.810
H -1.438 1.347 1.331
H 0.316 1.905 -1.262
H -0.217 1.183 -2.797
H 1.022 0.361 -1.828

Saddle point (Å), 168 kJ/mol above the start
C 1.278 -1.219 -0.071
C 0.230 -1.058 0.618
N -0.888 -0.451 0.744
C -1.198 0.327 1.887
O -0.802 0.079 2.991
S -1.210 0.696 -1.029
C 0.323 0.680 -1.716
H 2.074 -1.902 -0.274
H -1.890 1.137 1.642
H 0.976 1.530 -1.554
H 0.413 0.180 -2.675
H 1.002 -0.261 -0.944

Product (Å), 22 kJ/mol from the start
C 1.096 -1.858 -0.731
C 0.262 -1.584 0.240
N -0.525 -1.394 1.154
C -0.967 -0.110 1.554
O -0.237 0.736 1.994
S -1.264 1.246 -1.398
C 0.064 2.023 -0.922
H 2.156 -1.839 -0.539
H -2.054 -0.007 1.493
H 0.470 1.898 0.077
H 0.588 2.700 -1.588
H 0.721 -2.078 -1.717

Bond lengths, start to saddle to product (Å; atoms in order): N3–S6 1.70, 2.14, 3.75; C7–H12 1.09, 1.40, 4.23; C1–H12 3.66, 1.33, 1.08